Isomers, calculated energies in kcal/mol (gas phase, electronic energies; best shapes found; from a machine-learned potential, ±0.6 kcal/mol)

COC(C)(C=O)CF < C=CC(O)(CF)OC < CO/C(=C\F)C(C)O < CO[C@]1(CF)O[C@H]1C
0.0, 5.2, 8.5, 13.9